Computed reactions and their energies (electronic energies, gas phase; relative to the pair in contact; products in contact; ±0.5 kcal/mol)

CC(=O)NC[NH2:1].[NH4+:2]>>CC(=O)NC[NH3+:1].[NH3:2]
broken N2-H3; formed N1-H3
energy change 3.7 kcal/mol

CC(NCN)=[O:1].[NH4+:2]>>C/C(=[NH+]/CN)[OH:1].[NH3:2]
broken N2-H3; formed O1-H3
energy change 5.0 kcal/mol

CC([NH:2]C[NH2:1])=[O:3].[NH4+:4]>>C/C(=[N:2]/C[NH3+:1])[OH:3].[NH3:4]
broken N2-H5, N4-H6; formed N1-H5, O3-H6
energy change 16.0 kcal/mol